Computed activation energies (gas phase, electronic energies; relative to separate molecules; closed-shell steps only; from a machine-learned potential)

CCC(NC)NCS

| product | barrier (kJ/mol) |
|---|---|
| CCC(NC)[NH2+]C[S-] | 120 ± 2 |
| C=NC(CC)NC.S | 163 ± 2 |
| CC/C=N/CS.CN | 208 ± 2 |
| CC/C=N\C.NCS | 252 ± 2 |

CC1=C(N)C1N.OC1C=NC1

| product | barrier (kJ/mol) |
|---|---|
| CC1([C@@H]2NC[C@H]2O)C(N)=C1N | 80 ± 3 |
| C[C@@]1([C@H]2NC[C@@H]2O)C(=N)[C@@H]1N | 91 ± 3 |
| CC1([C@@H]2N=C[C@H]2O)[C@H](N)[C@H]1N | 124 ± 3 |
| CC1=C(N)[C@@H]1N[C@H]1NC[C@@H]1O | 155 ± 3 |

C1CCSNC1.F/C(Cl)=C1\CN1

| product | barrier (kJ/mol) |
|---|---|
| F[C-](Cl)[C@@]1([C@@H]2CCCNS2)C[NH2+]1 | 311 ± 4 |
| F[C@@](Cl)([C@@H]1CCCSN1)[C@H]1CN1 | 390 ± 4 |

COC1=C(C)C(O)NCC1

| product | barrier (kJ/mol) |
|---|---|
| COC1=C(C)C=NCC1.O | 185 ± 3 |
| CO/C(CCN)=C(\C)C=O | 215 ± 3 |
| C/C=C(/CCNC=O)OC | 284 ± 3 |
| C/C=C(\CCNC=O)OC | 296 ± 3 |
| CO[C@@H]1CCN[C@H]2O[C@@]12C | 298 ± 3 |
| C/C=C(/CC/N=C\O)OC | 401 ± 3 |
| C=O.CC1=CCCNC1O | 423 ± 3 |
| C=NC(O)/C(C)=C(\C)OC | 450 ± 3 |

CN(C)C[C@@H]1CC[C@H]1N

| product | barrier (kJ/mol) |
|---|---|
| CN(C)CCCCC=N | 374 ± 3 |

CN(F)C1(C)CCO1

| product | barrier (kJ/mol) |
|---|---|
| C=NC1(C)CCO1.F | 188 ± 2 |
| C=C(C)N(C)F.C=O | 202 ± 2 |
| CN1CCOC1(C)F | 225 ± 2 |
| C=C.CC(=O)N(C)F | 243 ± 2 |
| C/N=C(/C)OCCF | 290 ± 2 |

CC1(Cl)CNO1.O=CC1=[PH]=C1

| product | barrier (kJ/mol) |
|---|---|
| CC(=O)C/N=C(/C=O)C=P.Cl | 102 ± 3 |
| O/C=C1/P[C@@H]1C[C@@]1(Cl)CNO1 | 223 ± 3 |

COC1=NC(=O)C(F)(Br)C1

| product | barrier (kJ/mol) |
|---|---|
| CN1C(=O)CC(F)(Br)C1=O | 227 ± 3 |
| Br.COC1=NC(=O)C(F)=C1 | 244 ± 3 |
| COC1=NC(=O)C(Br)=C1.F | 272 ± 3 |
| COC1=NC(=O)[C@@H](F)[C@H]1Br | 338 ± 3 |
| C=C(/N=C1/OC1(F)Br)OC | 341 ± 3 |
| COC1=CC(F)(Br)C(=O)N1 | 375 ± 3 |
| CO[C@@H]1[C@@H]2N1C(=O)[C@]2(F)Br | 400 ± 9 |
| COC1=CC(F)(Br)C(O)=N1 | 423 ± 3 |